Dissociation: 6 computed examples (electronic energies, gas phase)

barrier in kcal/mol
CCN(P)OC1=CCC1(O)Cl>>CC[N+]#[PH2].[O-]C1=CCC1(O)Cl  29.4 ± 2.1
CC[C@](N)(Br)[C@H]1C[C@@H](Br)S1>>CCC(=[NH2+])[C@H]1C[C@@H](Br)S1.[Br-]  14.9 ± 0.7
CONC(N)Br>>CONC=[NH2+].[Br-]  15.3 ± 0.4
OC1=C(F)N(C=S)C=C=N1>>C#[S+].OC1=C(F)[N-]C=C=N1  28.6 ± 2.1
CSN(C)OC(C)(S)Cl>>C/N=[S+]/C.CC([O-])(S)Cl  34.1 ± 2.1
CC1(C)CBNC1Br>>CC1(C)C=[NH+]BC1.[Br-]  29.4 ± 0.6